Addition, calculated (gas phase, electronic energies; relative to the pair in contact; closed-shell steps only)

barrier, reaction energy in eV
CC#[O+].COP(=O)(OC)OC → COP(=O)(OC)[O+](C)CC=O: 2.64 ± 0.03, 0.80 ± 0.03
COP(=O)(OC)OC.C[O-] → COP([O-])(OC)(OC)OC: 0.24 ± 0.03, -0.22 ± 0.03
C=C(C)COP(=O)(OC)OC.[F-] → C=C(C)COP([O-])(F)(OC)OC: 0.52 ± 0.04, 0.07 ± 0.04
O.[CH-]=[N+]=[N-] → [CH-]=NNO: 2.54 ± 0.02, 1.95 ± 0.01
O.[CH-]=[N+]=[N-] → [CH-]=[N+]([NH-])O: 2.81 ± 0.01, 2.62 ± 0.01
COP(=O)(OC)OCCF.[OH-] → COP([O-])(O)(OC)OCCF: 0.33 ± 0.03, -0.30 ± 0.03
COP(=O)(OC)OC.[F-] → COP([O-])(F)(OC)OC: 0.41 ± 0.03, -0.06 ± 0.03
COC(=O)COP(=O)(OC)OC.O=[N+]=O → CO/C(O)=C\O[P+](OC)(OC)O[N+](=O)[O-]: 2.91 ± 0.05, 1.10 ± 0.05
COP(=O)(OC)OCc1ccc(C)cc1.[F-] → COP([O-])(F)(OC)OCc1ccc(C)cc1: 0.30 ± 0.05, 0.06 ± 0.05
COP(=O)(OC)OC.O=[N+]=O → CO[P+](OC)(OC)OON=O: 1.32 ± 0.03, 1.11 ± 0.03
COP(=O)(OC)OCC1CO1.[F-] → COP([O-])(F)(OC)OCC1CO1: 0.32 ± 0.04, 0.06 ± 0.04
C=[N+]([O-])[O-].Fc1ccc(-c2ccc[nH]2)cc1 → [O-]N([O-])CC1C=CC(c2ccc(F)cc2)=[NH+]1: 1.54 ± 0.05, 1.50 ± 0.05